Lowest calculated barriers found (gas phase, no zero-point energy; reactants and products apart; ±0.8 kcal/mol)

B1CCCO1.O[C@]1(Br)[C@H]2CN21
  Br[C@@]1(OB2CCCO2)[C@H]2CN21.[H][H]   activation energy 28.6 kcal/mol, ΔE = -22.9 kcal/mol